Loss of ethanol, calculated (gas phase, no zero-point energy; products apart; closed-shell steps only; from a machine-learned potential)

(barrier, reaction energy; kcal/mol)
CCOC(O)ONC>>CCO.CNOC=O  43.0 ± 0.6  5.2 ± 0.6
CCNC(C)NOCC>>CCNC(C)=N.CCO  59.5 ± 0.6  -33.4 ± 0.6
C#CNC(=O)N(C)OCC>>C#CNC(=O)N=C.CCO  64.5 ± 0.7  -12.3 ± 0.7
C=C1CC1(O)OCC>>C=C1CC1=O.CCO  48.8 ± 0.3  21.2 ± 0.3